Ring closure (ring of 4), calculated barrier (gas phase, electronic energies; closed-shell steps only; ±0.02 eV)

(barrier; eV)
C/C=C/C(=C=O)ON | CC1C=C(ON)C1=O | 0.99
C=C/C(CCl)=N/C#N | N#CN1CC=C1CCl | 1.95
CC(=O)/C(C)=C/S | CC1=C(C)C(S)O1 | 2.05
CC(N)(O)C#CCOBr | CC1(O)[C-]=C(COBr)[NH2+]1 | 2.26
C=C/C=C1/CCNCO1 | C1=CC2(C1)CCNCO2 | 2.50
C=C(C)C1=NNCC1 | CC1=C2CCNN2C1 | 2.52